Calculated reactions and barriers (electronic energies, gas phase; products apart; machine-learned potential)

NC(F)C(N=C=C[OH:2])=[O:1]>>NC(F)C(=[N+]=C=C[O-:2])[OH:1]
broken O2–H3; formed O1–H3
ΔE = 17.1 ± 0.6 kcal/mol   Ea = 29.2 ± 2.2 kcal/mol

NC(F)C(=O)[N:1]=C=C[OH:2]>>NC(F)C(=O)[NH+:1]=C=C[O-:2]
broken O2–H3; formed N1–H3
ΔE = 8.6 ± 0.6 kcal/mol   Ea = 39.3 ± 0.7 kcal/mol

O=C(N=C=CO)[CH:2]([NH2:1])[F:3]>>O=C(N=C=CO)[CH:2]=[NH:1].[FH:3]
broken N1–H4, C2–F3; formed F3–H4
ΔE = 11.4 ± 0.6 kcal/mol   Ea = 47.2 ± 0.7 kcal/mol

NC(F)C(=O)N=[C:1]=C[OH:2]>>NC(F)C(=O)/N=[CH:1]/C=[O:2]
broken O2–H3; formed C1–H3
ΔE = -22.7 ± 0.6 kcal/mol   Ea = 49.7 ± 0.7 kcal/mol

* * *

CC(C)(C=N)[C:1](C)(C#C[OH:3])[Cl:2]>>CC(C)(C=N)[C:1](C)=C=C=[O:3].[ClH:2]
broken C1–Cl2, O3–H4; formed Cl2–H4
ΔE = -2.8 ± 0.8 kcal/mol   Ea = 36.7 ± 0.8 kcal/mol

C[C:3](C)(C=[NH:4])[C:2](Cl)(C#CO)[CH3:1]>>C[C:3](C)=C[NH2:4].OC#C[C:2](Cl)=[CH2:1]
broken C1–H5, C2–C3; formed N4–H5
ΔE = 24.9 ± 0.8 kcal/mol   Ea = 60.6 ± 0.8 kcal/mol

CC(C)(C=N)C(C)(Cl)[C:1]#C[OH:2]>>CC(C)(C=N)C(C)(Cl)[CH:1]=C=[O:2]
broken O2–H3; formed C1–H3
ΔE = -31.5 ± 0.8 kcal/mol   Ea = 63.7 ± 0.8 kcal/mol

CC(Cl)(C#CO)[C:1](C)(C)[CH:2]=[NH:3]>>CC(Cl)(C#CO)[CH:1](C)C.[CH:2]#[N:3]
broken C1–C2, N3–H4; formed C1–H4
ΔE = 8.2 ± 0.8 kcal/mol   Ea = 97.7 ± 0.8 kcal/mol